Calculated reactions (electronic energies, gas phase; relative to separate molecules; closed-shell steps only; from a machine-learned potential)

From C[C@H](CF)[C@@]1([SiH3])OCCS1

| product | barrier (kcal/mol) | kind |
|---|---|---|
| C=C(C)C1([SiH3])OCCS1.F | 61.2 ± 0.7 | loss of hydrogen fluoride |
| C/C(CF)=C(\[SiH3])OCCS | 61.4 ± 0.8 |  |
| CC(CF)/C([SiH3])=[O+]/CC[S-] | 68.6 ± 2.1 | ring opening |
| C=CS[C@@](O)([SiH3])[C@H](C)CF | 77.1 ± 0.7 |  |
| C=CO[C@@]([SiH3])(S)[C@H](C)CF | 78.8 ± 0.8 |  |
| C[C@@H]1C[C@H]2CS[C@]1([SiH3])O2.F | 87.4 ± 0.7 | loss of hydrogen fluoride |

From C=C/C=C(/CS)C(=O)O

| product | barrier (kcal/mol) | kind |
|---|---|---|
| OC1=C(CS)C=CCO1 | 31.9 ± 0.6 | ring closure (ring of 6) |
| O=C=C(/C=C\CO)CS | 51.0 ± 0.6 | [1,5] shift of a group |
| C=C=CC(CS)=C(O)O | 51.4 ± 0.7 | [1,5] hydrogen shift |
| C/C=C\C1(C(=O)O)CS1 | 52.2 ± 0.7 |  |
| OC1(O)CC=CC12CS2 | 57.8 ± 0.6 |  |
| CC1C=C(CS)C(=O)O1 | 67.9 ± 0.6 |  |
| C/C=C\C(=C/S)C(=O)O | 72.1 ± 0.7 | [1,5] hydrogen shift |

From BrC1=CC12CC2.FC1=NC(F)C1

| product | barrier (kcal/mol) | kind |
|---|---|---|
| FC1=N[C@](F)([C@H]2[C@H](Br)C23CC3)C1 | 24.8 ± 0.9 | addition |
| FC1=C[C@H](F)N1[C@@H]1[C@@H](Br)C12CC2 | 30.1 ± 0.8 | addition |

From O=C1CCC2SC2=C1O

| product | barrier (kcal/mol) | kind |
|---|---|---|
| O=C1CCC=C(S)C1=O | 17.9 ± 2.1 |  |
| OC1=C2CCC(O2)C1=S | 64.5 ± 0.7 | [1,5] shift of a group |
| OC1=CCC2SC2=C1O | 73.1 ± 0.6 | [1,3] hydrogen shift |
| O=C1CC=CC(=S)C1O | 75.8 ± 2.1 |  |